Computed reactions, easiest found (gas phase, no zero-point energy; products apart; from a machine-learned potential)

From CC1C=C(O)PCC1

| product | barrier (kJ/mol) | reaction energy (kJ/mol) | kind |
|---|---|---|---|
| CC1C=C([O-])[PH2+]CC1 | 228 ± 2 | 125 ± 2 | [1,3] hydrogen shift |
| CC1CCPC(=O)C1 | 242 ± 2 | -39 ± 2 | [1,3] hydrogen shift |
| CC1CCP=C(O)C1 | 253 ± 2 | -18 ± 2 |  |
| CC1C=C=PCC1.O | 289 ± 2 | 187 ± 2 | loss of water |
| C=CC(C)/C=C(/O)P | 316 ± 9 | 113 ± 2 |  |
| C=P/C(O)=C\C(C)C | 390 ± 2 | 79 ± 2 |  |